Computed barriers and reaction energies (gas phase, no zero-point energy; products apart; closed-shell steps only; from a machine-learned potential)

CO[C@@:1]12C=N[C@:2]1(O)C2>>CO[C:1]1=CN=[C:2](O)C1
broken C1-C2
ΔE = -258 ± 2 kJ/mol; activation energy 54 ± 2 kJ/mol

* * *

CN(O)C1CS[NH:1][CH2:2][S:3]1>>CN(O)C(CS[N:1]=[CH2:2])[SH:3]
broken N1-H4, C2-S3; formed S3-H4
ΔE = 56 ± 3 kJ/mol; activation energy 227 ± 3 kJ/mol

C1NSCC([N:2]([CH3:1])[OH:3])S1>>C1NSCC([N:2]=[CH2:1])S1.[OH2:3]
broken C1-H4, N2-O3; formed O3-H4
ΔE = -97 ± 3 kJ/mol; activation energy 242 ± 3 kJ/mol

C[N:1]([OH:2])[CH:3]1CSNCS1>>C/[N:1]=[C:3]1/CSNCS1.[OH2:2]
broken N1-O2, C3-H4; formed O2-H4
ΔE = -113 ± 3 kJ/mol; activation energy 263 ± 3 kJ/mol

* * *

COC[CH2:1][C:2]1(C)CCC[O:3]1>>COC/[CH:1]=[C:2](\C)CCC[OH:3]
broken C1-H4, C2-O3; formed O3-H4
ΔE = 59 ± 2 kJ/mol; activation energy 268 ± 2 kJ/mol

COCC[C:1]1([CH3:2])CCC[O:3]1>>COCC[C:1](CCC[OH:3])=[CH2:2]
broken C1-O3, C2-H4; formed O3-H4
ΔE = 57 ± 2 kJ/mol; activation energy 273 ± 2 kJ/mol

COCCC1(C)C[CH2:1][CH2:2][O:3]1>>COCCC(C)(C[CH:1]=[CH2:2])[OH:3]
broken C1-H4, C2-O3; formed O3-H4
ΔE = 32 ± 2 kJ/mol; activation energy 360 ± 2 kJ/mol

COCC[C:1]1(C)CC[CH2:2][O:3]1>>COCC[CH:1](C)CC[CH:2]=[O:3]
broken C1-O3, C2-H4; formed C1-H4
ΔE = 12 ± 2 kJ/mol; activation energy 373 ± 9 kJ/mol

COCC[C:1]1([CH3:2])OCC[CH2:3]1>>COCC[C:1](OCC[CH3:3])=[CH2:2]
broken C1-C3, C2-H4; formed C3-H4
ΔE = 60 ± 2 kJ/mol; activation energy 447 ± 2 kJ/mol

COC[CH2:1][C:2]1(C)OCC[CH2:3]1>>COC[CH2:1][C@@H:3]1CCO[C@@H:2]1C
broken C1-C2, C3-H4; formed C1-C3, C2-H4
ΔE = 10 ± 2 kJ/mol; activation energy 521 ± 2 kJ/mol